Isomers by computed energy, eV (gas phase, no zero-point energy; best shapes found; ±0.02 eV)

C=NC1=C(OC(C)C)[SiH]1C  0.00
C[C@H]1CCN=C2[C@@H](O1)[Si@H]2C  0.06
CC(C)C/N=C1\C(=O)[SiH]1C  0.28
CC[N+]#CC(=[SiH-])OC(C)C  0.91
C=N[C]/C(OC(C)C)=[SiH]\C  1.45
CC(C)O[C@]12CN=C1[Si@H]2C  1.75

C/N=C/CC(=O)O  0.00
NC/C=C/C(=O)O  0.05
NC/C=C\C(=O)O  0.13
C=NCCC(=O)O  0.14
O=C(O)CC1CN1  0.54
OC(O)=CC1CN1  1.32
C=C(O)OCC=N  1.41
[CH2-]/[NH+]=C\CC(=O)O  1.45
[CH2-]/[NH+]=C/CC(=O)O  1.52
OC1(O)CC2CN21  1.67